Computed activation energies (gas phase, no zero-point energy; relative to separate molecules; closed-shell steps only)

N=C(C=C=O)OON(O)Cl

| product | barrier (kJ/mol) |
|---|---|
| O=NCl.[NH2+]=C(C=C=O)O[O-] | 27 ± 3 |
| Cl.N=C(C=C=O)OON=O | 103 ± 3 |


C/C=C(\CN(C)S)C(F)=S

| product | barrier (kJ/mol) |
|---|---|
| CC/C(C[N+](C)=S)=C(/F)[S-] | 143 ± 3 |
| C=C/C(C[NH+](C)S)=C(\F)[S-] | 153 ± 3 |
| C=[N+](S)C/C(CC)=C(\F)[S-] | 163 ± 3 |
| C[C@H]1SN(C)C[C@H]1C(F)=S | 186 ± 3 |
| C=C(CC)C(F)=S.C=NS | 205 ± 3 |
| CCC1=C(F)SSN(C)C1 | 225 ± 3 |
| C/C=C1\CN(C)SC1(F)S | 225 ± 3 |


C=C(C)N(C=O)C(C)=O

| product | barrier (kJ/mol) |
|---|---|
| C=C(C)/N=C(\C)OC=O | 147 ± 3 |
| C=C=O.CC(C)=NC=O | 254 ± 3 |
| C=C(C)N(C=O)C(=C)O | 287 ± 3 |
| C=C(C)/N=C\O.C=C=O | 299 ± 3 |
| C=C=C.CC(=O)/N=C/O | 302 ± 3 |
| C#CC.CC(=O)/N=C/O | 306 ± 3 |


CN(C)[C@]1(F)CCC[C@@H]1Br

| product | barrier (kJ/mol) |
|---|---|
| CN(C)[C@]1(F)CC[C@H](Br)C1 | 290 ± 3 |


C=C(C)/C(O)=C(/C)N

| product | barrier (kJ/mol) |
|---|---|
| CC(=N)C(O)=C(C)C | 166 ± 2 |
| C/C(N)=C1\OC1(C)C | 286 ± 2 |
| C=C(C)[C-](O)C(=C)[NH3+] | 308 ± 2 |


C=C=CPC.O=C1OC2=C1C2

| product | barrier (kJ/mol) |
|---|---|
| C#C[C@H](PC)[C@]12C[C@H]1C(=O)O2 | -2 ± 3 |
| C#C[C@H](PC)[C@]1(O)OC2=C1C2 | 142 ± 3 |


S=CNCC1N[SiH2]1

| product | barrier (kJ/mol) |
|---|---|
| C=CN[SiH2]NC=S | 151 ± 3 |
| S[C@H]1NC[C@@H]2[SiH2]N12 | 151 ± 2 |
| [SiH2-]/[NH+]=C\CNC=S | 159 ± 9 |
| S/C=N/CC1N[SiH2]1 | 172 ± 2 |
| C=C1N[SiH2]1.N=CS | 260 ± 2 |
| C1NCC2[SiH2]N2S1 | 350 ± 2 |
| C1N[SiH2]1.C=NC=S | 400 ± 2 |


C=C(C#CNCC)NC

| product | barrier (kJ/mol) |
|---|---|
| C=C.C=C(C=C=N)NC | 208 ± 3 |
| CCN=C=C=C(C)NC | 225 ± 3 |
| CCNC#C/C(C)=N\C | 242 ± 3 |
| CCNC1=C/C(=N/C)C1 | 285 ± 3 |


Cl[C@]12C=C[C@H]1OC2

| product | barrier (kJ/mol) |
|---|---|
| ClC1=CC=COC1 | 146 ± 9 |
| O=CC1(Cl)C=CC1 | 233 ± 2 |
| C=O.ClC1=CC=C1 | 233 ± 3 |


C=C(C#CCl)C1=CCS1

| product | barrier (kJ/mol) |
|---|---|
| C=CC(=S)C(=C)C#CCl | 117 ± 3 |
| C=C(C#CCl)[C-]1CC=[S+]1 | 246 ± 3 |


C#CC[Si](S)(C=C)CCO

| product | barrier (kJ/mol) |
|---|---|
| C=C=CC/C=[Si](\S)CCO | 170 ± 3 |
| C#CC.C=C[Si](=S)CCO | 235 ± 3 |
| OCC[Si]1(S)C=C=CCC1 | 247 ± 3 |
| C#CC[Si]1(S)CCOCC1 | 250 ± 3 |
| C#CC[Si@]1(S)CCO[C@H]1C | 259 ± 3 |
| C[C@H]1C=C=C[Si@]1(S)CCO | 293 ± 3 |
| C[C@H]1C=C=C[Si@@]1(S)CCO | 299 ± 9 |


CNCN=C=CSS

| product | barrier (kJ/mol) |
|---|---|
| C=NC.N#CCSS | 85 ± 2 |
| C[NH+]1C[N-]/C1=C\SS | 147 ± 2 |